Isomers by computed energy, kJ/mol (electronic energies, gas phase; best shapes found; ±3 kJ/mol)

isomer,energy
CC(=O)N1CSC(=S)S1,0
O=CCN1CSC(=S)S1,90
S=C1SC/N=C\OCS1,128
S=C1SCN(C2CO2)S1,168
S=C(S)S/C=N/C1CO1,190
S=C(S)SC/N=C1/CO1,212
S=CSN(C=S)C1CO1,219

---

isomer,energy
CCC(F)C(=N)Br,0
CC/C(F)=C(\N)Br,42
CCC(F)/C=N\Br,90